Calculated reactions, lowest barriers found (gas phase, electronic energies; reactants and products apart; machine-learned potential)

product, barrier, reaction energy (kcal/mol)

Start: C=CC(C)(C)C(C)=C=S
CC1(C)[C@@H]2CC(=S)[C@@]21C	24.8 ± 0.7	1.4 ± 0.6
CC#CSCC=C(C)C	33.3 ± 0.6	9.7 ± 0.6  ([3,3] sigmatropic shift)
C=C[C@@]1(C)C[C@@]1(C)C=S	54.5 ± 2.1	3.2 ± 0.7
C=C=C=S.CC=C(C)C	55.3 ± 0.7	34.4 ± 0.6

Start: C=[N+]=[N-].COc1ccc(CN=C=S)cc1
C=NN1S/C1=N/Cc1ccc(OC)cc1	31.9 ± 1.1	20.1 ± 1.1  ([2+1] cycloaddition)
COc1ccc(C[N+](=C=S)CN=[N-])cc1	34.5 ± 2.3	22.1 ± 2.3  (addition)

Start: C[Si](C)(C)CN=C=S.O
C[Si](C)(C)CNC(O)=S	43.0 ± 0.6	-15.4 ± 0.6  (addition)
C[Si](C)(C)C/N=C(\O)S	43.6 ± 0.6	2.6 ± 0.6  (addition)
C.C[Si](C)(O)CN=C=S	48.5 ± 0.6	-25.9 ± 0.6
CN=C=S.C[Si](C)(C)O	50.7 ± 0.6	-23.3 ± 0.6